Computed reactions and their energies (gas phase, electronic energies; reactants and products apart; ±2 kJ/mol)

From S=C(CS)C1CN1
- S[C@@]1([C@@H]2CN2)CS1: ΔE 21 kJ/mol
- C=[NH+]/C=C(/[S-])CS: ΔE 23 kJ/mol  (ring opening)
- C=N/C=C(\S)CS: ΔE -30 kJ/mol
- S/C=C(\S)C1CN1: ΔE 16 kJ/mol  ([1,3] hydrogen shift)
- SC/C(S)=C1/CN1: ΔE 60 kJ/mol  ([1,3] hydrogen shift)

From C=CC1=CO1.O=C=C1CC1P
- C=C[C@@]12O[C][C@]3(C[C@@H]3P)[C@@H]1O2: ΔE -192 kJ/mol  ([3+2] cycloaddition)

From CCC(P)CN(S)CO
- C=O.CCC(P)CNS: ΔE 86 kJ/mol  (loss of formaldehyde)
- C/C=C/CN(S)CO.P: ΔE 110 kJ/mol